Isomers by computed energy, kcal/mol (gas phase, no zero-point energy; best shapes found; from a machine-learned potential, ±0.7 kcal/mol)

N=C(F)[C@H]1[C@@H]([SiH3])N=CN[C@@H]1N < N=CN1[C@@H](N)[C@@H](C(=N)F)[C@H]1[SiH3] < N=CN/C=N\C([SiH3])/C=C(/N)F < N=C(F)[C@H]1[C@@H]([SiH3])N=C[N-][C@@H]1[NH3+]
0.0, 20.1, 27.0, 32.2

BC(=C(\C)C=N)/C(C)=P/C < B/C(=C/CP=C)C(C)C=N < B/C(=C1/CP1C)C(C)C=N < [BH2-]=C1[C@H](C)C=[NH+][C@]12CP2C
0.0, 6.2, 8.2, 15.4

C=C(C)/C(C=O)=C(\C)F < CC1=C(C=O)C(C)(F)C1 < C=C1CC(C)(F)/C1=C/O
0.0, 4.3, 12.7

C=C1C[C@@H](Cl)[C@@H](C)[C@@]1(C)SC < C#C[C@](C)(SC)[C@H](C)[C@@H](C)Cl < CC(Cl)C1CC[C-]2[S+](C)C21C
0.0, 31.5, 55.6